Computed reactions, easiest found (gas phase, no zero-point energy; products apart; from a machine-learned potential)

**CCC(P)C(=S)S**
* CCC1PC1(S)S, barrier 47.1 ± 2.1 kcal/mol; reaction energy 7.6 ± 0.5 kcal/mol
* CC[C@H]1PS[C@H]1S, barrier 53.3 ± 2.1 kcal/mol; reaction energy -5.0 ± 0.5 kcal/mol
* CCC(S)C(P)=S, barrier 59.1 ± 2.1 kcal/mol; reaction energy 6.3 ± 0.5 kcal/mol
* CCC1PC1=S.S, barrier 64.3 ± 0.5 kcal/mol; reaction energy 31.8 ± 0.5 kcal/mol
* CCCP.S=C=S, barrier 74.6 ± 0.5 kcal/mol; reaction energy -2.3 ± 0.5 kcal/mol

**CC(C)(P)C=C=C=CO**
* CC(C)(P)C=C=CC=O, barrier 48.0 ± 0.7 kcal/mol; reaction energy -18.6 ± 0.6 kcal/mol
* C#C/C=C/O.C=C(C)P, barrier 54.9 ± 0.6 kcal/mol; reaction energy 16.1 ± 0.6 kcal/mol